Computed reactions and their energies (gas phase, no zero-point energy; products in contact; closed-shell steps only; machine-learned potential, ±0.03 eV)

C=CC/C=[NH+]\C(C)(C)C

| product | reaction energy (eV) | kind |
|---|---|---|
| C=CC/C=[NH+]\CC(C)C | 0.10 |  |
| CC1CC=[NH+]C(C)(C)C1 | -1.22 |  |
| CC1(C)CCCCC=[NH+]1 | -0.93 |  |
| C#C.C/C=[NH+]\C(C)(C)C | 1.43 | loss of acetylene |